Easiest reactions found, calculated (electronic energies, gas phase; reactants and products apart)

{
  "reactant": "CO[C@](F)(N=O)[C@@H]1C[C@@H]1N",
  "reactions_kcal_mol": [
    {
      "product": "C=O.N[C@H]1C[C@H]1/C(F)=N/O",
      "reaction_energy": -2.4,
      "barrier": 44.8,
      "error": 2.1,
      "type": "loss of formaldehyde"
    },
    {
      "product": "C=O.N[C@H]1C[C@H]1/C(F)=N\\O",
      "reaction_energy": -1.7,
      "barrier": 46.4,
      "error": 0.7,
      "type": "loss of formaldehyde"
    }
  ]
}

{
  "reactant": "N/C=C(\\Cl)CS.N=C(N)C(O)F",
  "reactions_kcal_mol": [
    {
      "product": "N=C[C@](Cl)(CS)C(N)(N)[C@H](O)F",
      "reaction_energy": -4.8,
      "barrier": 29.6,
      "error": 0.8,
      "type": "addition"
    },
    {
      "product": "N/C(N[C@H](N)[C@@H](Cl)CS)=C(/O)F",
      "reaction_energy": -1.0,
      "barrier": 51.3,
      "error": 0.9,
      "type": "addition"
    },
    {
      "product": "N/C(=N\\[C@H](N)[C@@H](Cl)CS)[C@H](O)F",
      "reaction_energy": -17.4,
      "barrier": 52.8,
      "error": 0.8,
      "type": "addition"
    }
  ]
}

{
  "reactant": "C=C(S)/C(=C/C)CN",
  "reactions_kcal_mol": [
    {
      "product": "CC1CC(S)=C1CN",
      "reaction_energy": 5.2,
      "barrier": 38.5,
      "error": 0.6,
      "type": "ring closure (ring of 4)"
    },
    {
      "product": "CC/C(CN)=C1/CS1",
      "reaction_energy": 6.4,
      "barrier": 45.0,
      "error": 0.6
    },
    {
      "product": "C=C[C-](C[NH3+])C(=C)S",
      "reaction_energy": 46.3,
      "barrier": 47.6,
      "error": 0.6,
      "type": "[1,5] hydrogen shift"
    },
    {
      "product": "C/C=C(\\CN)C(C)=S",
      "reaction_energy": -5.8,
      "barrier": 52.0,
      "error": 0.6,
      "type": "[1,3] hydrogen shift"
    },
    {
      "product": "C=C1SC1(CC)CN",
      "reaction_energy": 3.2,
      "barrier": 56.7,
      "error": 0.6
    },
    {
      "product": "C=N.CC=C=C(C)S",
      "reaction_energy": 34.8,
      "barrier": 60.3,
      "error": 0.6
    },
    {
      "product": "C=C/C(CN)=C(\\C)S",
      "reaction_energy": -1.5,
      "barrier": 72.8,
      "error": 0.6,
      "type": "[1,5] hydrogen shift"
    }
  ]
}

{
  "reactant": "C/C=C\\CC(C)(Br)CC",
  "reactions_kcal_mol": [
    {
      "product": "Br.C/C=C\\C=C(\\C)CC",
      "reaction_energy": 18.2,
      "barrier": 45.1,
      "error": 0.7,
      "type": "loss of hydrogen bromide"
    },
    {
      "product": "Br.C/C=C\\C/C(C)=C/C",
      "reaction_energy": 22.2,
      "barrier": 45.6,
      "error": 0.7,
      "type": "loss of hydrogen bromide"
    },
    {
      "product": "C/C=C\\[C@H](Br)[C@H](C)CC",
      "reaction_energy": 2.4,
      "barrier": 59.7,
      "error": 0.7
    },
    {
      "product": "CC[C@]1(Br)CC[C@H](C)C1",
      "reaction_energy": -16.0,
      "barrier": 104.6,
      "error": 0.6
    },
    {
      "product": "C[C@H]1CC[C@](C)(Br)[C@@H]1C",
      "reaction_energy": -17.9,
      "barrier": 105.7,
      "error": 0.7
    }
  ]
}